Substitution at carbon, calculated barrier and reaction energy (electronic energies, gas phase; relative to the pair in contact; products in contact; closed-shell steps only)

(barrier, reaction energy; kcal/mol)
CC(=O)OC=N.[F-] → CC(=O)[O-].N=CF: 12.2 ± 0.5, -4.8 ± 0.5
N=CBr.O=P([O-])(O)O → N=COP(=O)(O)O.[Br-]: 30.7 ± 0.6, -18.7 ± 0.6
COC=N.[Cl-] → CCl.N=C[O-]: 28.7 ± 0.4, 17.9 ± 0.3
CS(=O)(=O)C=N.[Br-] → CS(=O)[O-].N=CBr: 35.0 ± 0.7, 24.7 ± 0.7
CSC=N.[Br-] → C[S-].N=CBr: 43.6 ± 0.5, 37.4 ± 0.5
CSC=N.[OH-] → CO.N=C[S-]: 23.6 ± 0.4, -16.7 ± 0.4
C=[O+]C.CC(=O)OC=N → C/[O+]=C(/C)OC=N.C=O: 54.6 ± 0.6, 8.6 ± 0.7
C=[O+]C.CC(=O)OC=N → C/[O+]=C(\C)OC=N.C=O: 53.8 ± 0.7, -2.4 ± 0.6
C=CCC=N.C=C[O-] → C=COC=N.C=C[CH2-]: 44.4 ± 0.6, 39.1 ± 0.6
N=Cc1cccs1.[Cl-] → N=CCl.[c-]1cccs1: 67.8 ± 0.6, 62.4 ± 0.6